Isomers by computed energy, kcal/mol (gas phase, no zero-point energy; best shapes found)

| isomer | energy |
|---|---|
| C[C@H]1CC[C@](O)(CN)C1 | 0 |
| CC(C)CCC(=O)CN | 5 ± 1 |
| CCC(C)CC(=O)CN | 5 ± 1 |
| CCC(C)C/C(O)=C\N | 17 ± 1 |

| isomer | energy |
|---|---|
| CS/N=C/CNN=N | 0 |
| CSN(CC=N)N=N | 4 ± 1 |
| CSn1cc[nH][nH][nH]1 | 22 ± 1 |
| CS/N=C/C=[NH+]/N[NH-] | 39 ± 2 |